Lowest calculated barriers found (gas phase, no zero-point energy; products apart; closed-shell steps only; from a machine-learned potential)

SC1=CSC1
* C=C(S)C=S, ΔE = -23 ± 2 kJ/mol, barrier 113 ± 2 kJ/mol  (ring opening)

NC=C=CC(=O)O
* C#CCN.O=C=O, ΔE = -1 ± 2 kJ/mol, barrier 198 ± 2 kJ/mol  (loss of carbon dioxide)
* [NH2+]=C=C/C=C(\[O-])O, ΔE = 66 ± 2 kJ/mol, barrier 210 ± 2 kJ/mol  ([1,2] hydrogen shift)
* N=C/C=C\C(=O)O, ΔE = -70 ± 2 kJ/mol, barrier 213 ± 2 kJ/mol  ([1,3] hydrogen shift)
* N=C/C=C/C(=O)O, ΔE = -74 ± 2 kJ/mol, barrier 218 ± 2 kJ/mol  ([1,3] hydrogen shift)
* C=C=CN.O=C=O, ΔE = -13 ± 2 kJ/mol, barrier 289 ± 2 kJ/mol  (loss of carbon dioxide)

CN(C)C(O)([SiH3])S
* C[NH+](C)C(O)([SiH3])[S-], ΔE = 27 ± 2 kJ/mol, barrier 101 ± 2 kJ/mol  ([1,3] hydrogen shift)
* CN(C)C([SiH3])=S.O, ΔE = -34 ± 2 kJ/mol, barrier 137 ± 2 kJ/mol  (loss of water)
* CNC.O=C([SiH3])S, ΔE = 27 ± 2 kJ/mol, barrier 146 ± 2 kJ/mol  (loss of dimethylamine)

CCC1(NC)CO[SiH2]CN1
* CCC1=NC[SiH2]OC1.CN, ΔE = 51 ± 3 kJ/mol, barrier 233 ± 3 kJ/mol  (loss of methylamine)
* CC/C(CO[SiH2]CN)=N\C, ΔE = 31 ± 3 kJ/mol, barrier 235 ± 3 kJ/mol
* CCC1(NC)CO[SiH2]N1C, ΔE = -64 ± 3 kJ/mol, barrier 251 ± 3 kJ/mol
* CC/C(=C/O[SiH2]CN)NC, ΔE = 36 ± 3 kJ/mol, barrier 270 ± 3 kJ/mol
* CCC(C)(NC)NC[SiH]=O, ΔE = 54 ± 3 kJ/mol, barrier 374 ± 3 kJ/mol
* CC.CNC1=NC[SiH2]OC1, ΔE = 23 ± 3 kJ/mol, barrier 395 ± 3 kJ/mol  (loss of ethane)

C/C=C(/OC#N)OCO
* C=O.CCC(=O)OC#N, ΔE = -30 ± 3 kJ/mol, barrier 119 ± 3 kJ/mol  (loss of formaldehyde)
* CC(C#N)C(=O)OCO, ΔE = -190 ± 3 kJ/mol, barrier 213 ± 3 kJ/mol  ([1,3] shift of a group)

CC[C@@](C)(F)[C@@H](C)C(C)C
* C/C=C(\C)C(C)C(C)C.F, ΔE = 60 ± 3 kJ/mol, barrier 232 ± 3 kJ/mol  (loss of hydrogen fluoride)
* C=C(CC)C(C)C(C)C.F, ΔE = 68 ± 3 kJ/mol, barrier 260 ± 3 kJ/mol  (loss of hydrogen fluoride)
* C.CC/C(F)=C(/C)C(C)C, ΔE = 81 ± 3 kJ/mol, barrier 400 ± 9 kJ/mol  (loss of methane)

CC1(CS)CCOO1
* CC1(O)CCOSC1, ΔE = -199 ± 2 kJ/mol, barrier 197 ± 9 kJ/mol
* C/C(=C\S)CCOO, ΔE = 65 ± 2 kJ/mol, barrier 273 ± 2 kJ/mol
* C=CC(C)(CS)OO, ΔE = 61 ± 2 kJ/mol, barrier 356 ± 2 kJ/mol

CC(N)N1C=CC1
* C=C/C=N/C(C)N, ΔE = -87 ± 2 kJ/mol, barrier 116 ± 2 kJ/mol  (ring opening)
* C1=NCC1.CC=N, ΔE = 42 ± 2 kJ/mol, barrier 187 ± 2 kJ/mol
* C1=NCC1.C=CN, ΔE = 55 ± 2 kJ/mol, barrier 214 ± 2 kJ/mol
* C1=CNC1.CC=N, ΔE = 79 ± 2 kJ/mol, barrier 251 ± 2 kJ/mol
* C=CN1C=CC1.N, ΔE = 78 ± 2 kJ/mol, barrier 309 ± 2 kJ/mol  (loss of ammonia)

C=C1CCCCC1(C)Br
* Br.C=C1CCCC=C1C, ΔE = 74 ± 3 kJ/mol, barrier 189 ± 3 kJ/mol  (loss of hydrogen bromide)
* Br.C=C1CCCCC1=C, ΔE = 95 ± 3 kJ/mol, barrier 212 ± 3 kJ/mol  (loss of hydrogen bromide)
* C=CCC(C)(Br)C(=C)C, ΔE = 93 ± 3 kJ/mol, barrier 300 ± 3 kJ/mol
* C#CC(C)(Br)CCCC, ΔE = 155 ± 3 kJ/mol, barrier 505 ± 3 kJ/mol

[BH3-]C1C=C[NH+]=C1O
* [BH3-][NH+]1C=CC=C1O, ΔE = -6 ± 2 kJ/mol, barrier 60 ± 2 kJ/mol  ([1,3] shift of a group)
* B[C@@H]1C=CN[C@H]1O, ΔE = 34 ± 2 kJ/mol, barrier 76 ± 2 kJ/mol  ([1,3] hydrogen shift)
* OC12[BH2-][NH+]1CC=C2, ΔE = -31 ± 2 kJ/mol, barrier 180 ± 2 kJ/mol

C=C(CC)C(O)=C=C(C)NC
* C=C(CC)C(=O)/C=C(/C)NC, ΔE = -140 ± 3 kJ/mol, barrier 177 ± 3 kJ/mol  ([1,3] hydrogen shift)
* C=C(CC)C(O)C#CC.C=N, ΔE = 121 ± 3 kJ/mol, barrier 245 ± 3 kJ/mol
* C=C(/C=C(/O)C(=C)CC)NC, ΔE = -37 ± 3 kJ/mol, barrier 260 ± 3 kJ/mol  ([1,3] hydrogen shift)
* CCC(CC)=C(O)C#CNC, ΔE = 29 ± 3 kJ/mol, barrier 339 ± 3 kJ/mol  ([1,5] shift of a group)

C#CP(C#C[SiH3])CC=C
* C=CCC=C=PC#C[SiH3], ΔE = -4 ± 3 kJ/mol, barrier 107 ± 3 kJ/mol  ([3,3] sigmatropic shift)
* C#CP=C=C([SiH3])CC=C, ΔE = 22 ± 3 kJ/mol, barrier 119 ± 3 kJ/mol  ([3,3] sigmatropic shift)
* C=CCP1C(=C)C1=C=[SiH2], ΔE = 101 ± 3 kJ/mol, barrier 200 ± 3 kJ/mol
* [SiH3]C#CP1#CCC=CC1, ΔE = 108 ± 3 kJ/mol, barrier 283 ± 3 kJ/mol
* C=CCP1=C=CC([SiH3])=C=1, ΔE = 186 ± 3 kJ/mol, barrier 334 ± 3 kJ/mol  (ring closure (ring of 5))